Isomers, calculated energies in kJ/mol (gas phase, no zero-point energy; best shapes found; ±3 kJ/mol)

N=C=CC#CC=N < N=C=C=C1CC1=N < N=C=C=C=C1CN1 < C=[NH+][C-]=C=C=C=N
0, 122, 143, 197

C=C1[SiH2]CCN1CCl < C=C1[SiH2]C(C)N1CCl < C=CN(CCl)C(=C)[SiH3]
0, 72, 94

CC(=O)c1ccc(CO)s1 < O=CCc1ccc(CO)s1 < O=C/C=C1\CC=C(CO)S1 < OCc1ccc(C2CO2)s1 < OCC12C=CC(=CCO1)S2
0, 42, 98, 132, 320

CCC1(C)OCC=C1C < CC[C@@]12C[C@]1(C)CCO2 < C=C(CC)/C(C)=C\CO
0, 46, 68

CC(=O)Oc1cccs1 < CC(=O)C1C=CSC1=O < C=C(O)Oc1cccs1 < C=C=CC(=S)OC(C)=O < CC(=O)OC=C=CC=S
0, 21, 115, 165, 189

CNCC1=CC(=O)CO1 < CNCc1cc(O)co1 < CN/C=C\C=C(\O)C=O < CN/C=C1\C=C(O)CO1 < OC1=CC2(CNC2)OC1
0, 29, 33, 72, 98